Calculated reaction path (gas phase, electronic energies; ±0.4 kcal/mol)

CC1(O)CCC(=O)C1(C)C → CC(=O)CCC(O)=C(C)C

24
reactant, positions in Å
C -2.02 -0.53 -0.41
C -0.83 0.34 -0.13
O -1.31 1.35 0.77
C -0.25 1.02 -1.39
C 1.13 1.51 -0.97
C 1.54 0.60 0.18
O 2.59 0.64 0.77
C 0.40 -0.38 0.49
C 0.74 -1.67 -0.27
C 0.28 -0.68 1.97
H -2.83 0.08 -0.80
H -2.37 -1.01 0.50
H -1.79 -1.30 -1.15
H -0.60 1.95 0.99
H -0.92 1.81 -1.72
H -0.17 0.29 -2.20
H 1.11 2.54 -0.59
H 1.88 1.49 -1.75
H 1.70 -2.05 0.09
H 0.84 -1.51 -1.35
H -0.02 -2.42 -0.10
H 1.23 -1.08 2.33
H -0.50 -1.43 2.15
H 0.04 0.20 2.55

24
transition state, 44.4 kcal/mol above the reactant
C -2.09 -0.31 -0.06
C -1.03 0.74 -0.04
O -1.08 1.59 0.92
C -0.39 1.19 -1.36
C 1.12 1.32 -1.10
C 1.22 0.70 0.29
O 1.24 1.54 1.27
C 0.78 -0.60 0.47
C 0.87 -1.64 -0.61
C 0.53 -1.11 1.85
H -3.01 0.16 -0.42
H -2.27 -0.67 0.95
H -1.85 -1.13 -0.72
H 0.02 1.82 1.23
H -0.86 2.12 -1.68
H -0.59 0.44 -2.13
H 1.45 2.35 -1.03
H 1.71 0.81 -1.86
H 1.72 -2.30 -0.41
H 1.00 -1.22 -1.60
H -0.02 -2.27 -0.61
H 1.42 -1.62 2.24
H -0.28 -1.85 1.84
H 0.28 -0.30 2.53

24
product, 12.0 kcal/mol relative to the reactant
C -3.42 1.13 -0.31
C -1.96 1.38 -0.05
O -1.60 2.03 0.92
C -0.98 0.80 -1.04
C 0.49 1.01 -0.69
C 0.96 0.20 0.49
O 0.78 0.80 1.72
C 1.55 -1.00 0.43
C 1.83 -1.72 -0.86
C 2.00 -1.72 1.67
H -3.65 1.29 -1.36
H -4.03 1.76 0.32
H -3.63 0.08 -0.08
H 0.08 1.46 1.62
H -1.21 1.25 -2.00
H -1.21 -0.27 -1.15
H 0.66 2.06 -0.47
H 1.09 0.77 -1.56
H 2.91 -1.88 -0.99
H 1.46 -1.21 -1.74
H 1.37 -2.72 -0.83
H 3.09 -1.85 1.66
H 1.56 -2.72 1.71
H 1.72 -1.17 2.57

Changing bonds at start, saddle and product (Å; atoms numbered as listed): C2–C8 1.55, 2.30, 4.27; O3–H14 0.96, 1.17, 1.91; O7–H14 3.46, 1.25, 0.97